Calculated reactions, lowest barriers found (gas phase, no zero-point energy; relative to the pair in contact; products in contact; ±3 kJ/mol)

**C=[N+]([O-])[O-].CC(=C=O)Cc1ccccc1**

| product | barrier (kJ/mol) | reaction energy (kJ/mol) |
|---|---|---|
| C=[N+]([O-])O/C([O-])=C(/C)Cc1ccccc1 | 9 | -29 |
| [CH2-][N+](=O)OCC(C)=C=O.[c-]1ccccc1 | 445 | 278 |

**C=[N+]([O-])[O-].NCC(F)F**

| product | barrier (kJ/mol) | reaction energy (kJ/mol) |
|---|---|---|
| C[N+](=O)[O-].NC[C-](F)F | 157 | 156 |
| C=[N+]([O-])[O-].F.N/C=C\F | 205 | -23 |
| F[CH-]F.NCC[N+](=O)[O-] | 331 | 174 |